Loss of ethane, calculated barrier and reaction energy (gas phase, no zero-point energy; products apart; closed-shell steps only; ±0.7 kcal/mol)

(barrier, reaction energy; kcal/mol)
CC[NH+]1[BH2-]C(N)C(C)C1(C)F | CC.C[C@H]1[C@H](N)BN[C@@]1(C)F | 82.2 | -15.8
CCC(F)(NN)/C(Br)=C/O | CC.N/N=C(F)\C(Br)=C\O | 110.6 | 17.9
CCC(=N)C(C)=N | CC.CC(=N)C#N | 102.1 | 12.3
CCC(C)(C[SiH2]O)NC | CC.[CH2-]/[NH+]=C(\C)C[SiH2]O | 81.8 | 46.0
CCC(C)(C[SiH2]O)NC | C/N=C(\C)C[SiH2]O.CC | 95.3 | 14.2
CCC(F)(NN)/C(Br)=C/O | CC.N/N=C(F)/C(Br)=C/O | 113.3 | 13.2
CCC(C)(CS)CCO | C/C(=C\S)CCO.CC | 82.6 | 19.3
CCCCN(CC)/N=C(\C)P | C=C(P)/N=N/CCCC.CC | 68.6 | 18.1
C[BH2-]O/C(CCC)=[S+]\C | C=C(OBC)SC.CC | 67.3 | -7.4
C=C([C@H](N)CC)[C@H](N)CC | C=C(C=N)C(N)CC.CC | 102.9 | 14.0